Computed barriers and reaction energies (gas phase, electronic energies; products apart; closed-shell steps only; machine-learned potential, ±2 kJ/mol)

CC[B:1](C)[CH:2](C)N → CC[BH-:1](C)[C:2](C)=[NH2+] ([1,2] hydrogen shift): broken C2-H3; formed B1-H3; reaction energy 49 kJ/mol, barrier 59 kJ/mol

CC[B:1](C)[CH:2](C)[NH2:3] → CC[BH-:1](C)/[NH+:3]=[CH:2]\C (rearrangement): broken B1-C2, N3-H4; formed B1-N3, B1-H4; reaction energy 5 kJ/mol, barrier 194 kJ/mol

CC([B:2](C)[CH2:1]C)[NH2:3] → CC1[B:2](C)[NH:3]1.C[CH3:1] (loss of ethane): broken C1-B2, N3-H4; formed C1-H4, B2-N3; reaction energy 57 kJ/mol, barrier 204 kJ/mol

CC[B:1](C)C([CH3:2])[NH2:3] → CC[B-:1]1(C)C([NH3+:3])[CH2:2]1 (rearrangement): broken C2-H4; formed B1-C2, N3-H4; reaction energy 152 kJ/mol, barrier 263 kJ/mol

* * *

C[CH:1]=C=C=C(Cl)[CH2:2]C → C[CH2:1]C#C/C(Cl)=[CH:2]/C ([1,5] hydrogen shift): broken C2-H3; formed C1-H3; reaction energy -37 kJ/mol, barrier 257 kJ/mol

C[CH:1]=C=C=[C:2](Cl)C[CH3:3] → C[CH2:1]C#C[C:2]1(Cl)C[CH2:3]1 (rearrangement): broken C3-H4; formed C1-H4, C2-C3; reaction energy 12 kJ/mol, barrier 323 kJ/mol